Lowest calculated barriers found (gas phase, no zero-point energy; products apart; ±0.6 kcal/mol)

Reactant: CC1(C)CC1(Br)C#CN
Product: C=C(C)CC(Br)=C=CN
Reaction energy: -8.6 kcal/mol
Barrier: 37.7 kcal/mol

Reactant: CC1(C)CC1(Br)C#CN
Product: CC1(C)CC1=C=C(N)Br
Reaction energy: 6.5 kcal/mol
Barrier: 40.9 kcal/mol

Reactant: CC1(C)CC1(Br)C#CN
Product: C=C(C#CN)C(C)(C)Br
Reaction energy: -10.7 kcal/mol
Barrier: 43.9 kcal/mol

Reactant: CC1(C)CC1(Br)C#CN
Product: Br.CC1(C)C=C1C#CN
Reaction energy: 39.5 kcal/mol
Barrier: 48.3 kcal/mol

Reactant: CC1(C)CC1(Br)C#CN
Product: CC(C)(C)C(Br)=C=C=N
Reaction energy: -9.0 kcal/mol
Barrier: 72.5 kcal/mol